Loss of hydrogen chloride, calculated (gas phase, electronic energies; products apart; closed-shell steps only; machine-learned potential, ±0.6 kcal/mol)

barrier, reaction energy in kcal/mol
CC1=COC(C)(Cl)C1 | Cc1coc(C)c1.Cl | 32.1 | 3.1
O=C(CO)CC(P)Cl | Cl.O=C(/C=C/P)CO | 55.5 | 14.8
O/C=C\C(Cl)NO | Cl.O/C=C\C=N\O | 25.9 | -4.4
CPC(N)C/C=C/Cl | C#CCC(N)PC.Cl | 75.0 | 28.8
F[C@H]1CC=C(P)[C@@H](Cl)N1 | Cl.FC1C=CC(P)=CN1 | 34.3 | 9.5
CC(C)(O)/C(N)=C(/N)Cl | CC(C)(O)C(N)=C=N.Cl | 41.3 | 26.7
CCCC(C)(C)CC(C)Cl | C=CCC(C)(C)CCC.Cl | 54.3 | 20.1
C[C@]1(S)/C(=C\CO)[C@H]1Cl | CC(=S)C=C=CCO.Cl | 44.9 | 3.8
CCC(Cl)SN | C/C=C\SN.Cl | 40.2 | 18.5
F[C@H]1CC=C(P)[C@@H](Cl)N1 | Cl.FC1CC=NC=C1P | 60.5 | 19.6
C/N=C(\Cl)NN | CN=C=NN.Cl | 31.4 | 25.1
NN(O)CC(F)CCl | C=C(F)CN(N)O.Cl | 67.1 | 18.1
CC1CNC(Cl)=N1 | CC1CN=C=N1.Cl | 83.0 | 78.4
CCOC1=CNC(Cl)C1 | CCOc1cc[nH]c1.Cl | 22.6 | 0.2
Cl[BH2-]C1=[O+]CCC1 | BC1=CCCO1.Cl | 37.0 | 28.8